[R]C1=CC(=O)NC1=O with hydrogen sulfide (addition): computed barriers against R (electronic energies, gas phase; relative to separate molecules; closed-shell steps only; lowest routes found; ±0.7 kcal/mol)

R = cyclopropyl: O=C1C=C(C2CC2)C(=O)N1.S → O=C1NC(=O)[C@@H](C2CC2)[C@@H]1S

R,barrier relative to R = H / kcal/mol,reaction energy / kcal/mol
2-thienyl,2.9,-12.9
fluoro,9.8,-18.5
formyl,-3.5,-20.5
cyclopropyl,4.0,-15.8
chloro,3.3,-18.3
mercapto,4.9,-14.0
chloromethyl,-1.0,-20.0
H,0.0,-21.3
(R = H: 49.7 kcal/mol)